Ring closure (ring of 4), calculated (gas phase, electronic energies; closed-shell steps only)

(barrier, reaction energy; kJ/mol)
C=C(O)/C=N/CCl>>OC1=CN(CCl)C1  232 ± 2  99 ± 2
C=CC(=C=S)C(C)=O>>CC(=O)C1=CCC1=S  137 ± 2  24 ± 2
C=CCC(=C)[O-]>>[CH2-]C1CC(=O)C1  177 ± 1  166 ± 1
C=NC=C(N(C)C)N(C)C>>CN(C)C1(N(C)C)C=NC1  170 ± 3  55 ± 3
C=C([O-])CC(C)=O>>CC1([O-])CC(=O)C1  99 ± 1  89 ± 1
C=C(F)/N=C\F>>FC1=NC(F)C1  192 ± 2  9 ± 2